Easiest reactions found, calculated (gas phase, no zero-point energy; reactants and products apart; closed-shell steps only)

From CCC(CN)N(C)CCl

| product | barrier (kJ/mol) | reaction energy (kJ/mol) |
|---|---|---|
| C=C(CC)N(C)CCl.N | 314 ± 3 | 34 ± 3 |
| C/C=C/CN.CNCCl | 323 ± 3 | 75 ± 3 |
| C=C.CN(CCl)CCN | 347 ± 9 | 126 ± 3 |
| C/C=C/N(C)CCl.[CH2-][NH3+] | 366 ± 3 | 352 ± 3 |
| C=N.CCCN(C)CCl | 442 ± 3 | 87 ± 3 |


From FCNN=S

| product | barrier (kJ/mol) | reaction energy (kJ/mol) |
|---|---|---|
| FC/N=N/S | 132 ± 2 | 10 ± 1 |
| N=NSCF | 237 ± 2 | 5 ± 2 |
| C=NN=S.F | 250 ± 1 | 104 ± 8 |
| C=N.FN=S | 322 ± 2 | 220 ± 1 |


From N#CCC#CC1=NC(Cl)CN1

| product | barrier (kJ/mol) | reaction energy (kJ/mol) |
|---|---|---|
| N#CC=C=C=C1NCC(Cl)N1 | 203 ± 3 | 24 ± 3 |
| C=[NH+][C-](C#CCC#N)/N=C\Cl | 329 ± 9 | 161 ± 3 |
| N#CCC=C=C1N=C(Cl)CN1 | 376 ± 4 | 9 ± 3 |


From C=C(N)[SiH3].C=N/C(Cl)=C\F

| product | barrier (kJ/mol) | reaction energy (kJ/mol) |
|---|---|---|
| N[C@]1([SiH3])CCN=C(Cl)[C@@H]1F | 53 ± 3 | -202 ± 3 |
| N[C@]1([SiH3])CN=C(Cl)[C@@H](F)C1 | 61 ± 3 | -201 ± 3 |
| N=C([SiH3])CCN/C(Cl)=C\F | 102 ± 3 | -103 ± 3 |
| C=C(N)[SiH2]C(F)/C(Cl)=N\C | 119 ± 3 | -145 ± 3 |


From C#CC/C=C\CCl.NN

| product | barrier (kJ/mol) | reaction energy (kJ/mol) |
|---|---|---|
| C#CCC(CCCl)NN | 181 ± 3 | -97 ± 3 |
| C#CCCC(CCl)NN | 213 ± 3 | -100 ± 3 |


From Cl/C=C\CCl.Oc1ccccc1

| product | barrier (kJ/mol) | reaction energy (kJ/mol) |
|---|---|---|
| OC1=C[C@H]2C=C[C@@H]1[C@@H](Cl)[C@H]2CCl | 150 ± 4 | -3 ± 4 |
| ClCCC(Cl)Oc1ccccc1 | 229 ± 4 | -80 ± 4 |
| OC1=CCC=CC1/C(Cl)=C/CCl | 262 ± 4 | 31 ± 4 |
| OC1=CC(/C(=C/Cl)CCl)C=CC1 | 270 ± 4 | 35 ± 4 |


From ClC/C=C/C1CCC1.NO

| product | barrier (kJ/mol) | reaction energy (kJ/mol) |
|---|---|---|
| ONC(CCCl)C1CCC1 | 215 ± 3 | -87 ± 3 |


From C=CCCl.O=CO

| product | barrier (kJ/mol) | reaction energy (kJ/mol) |
|---|---|---|
| CC(CCl)OC=O | 141 ± 2 | -78 ± 2 |
| O=COCCCCl | 155 ± 2 | -71 ± 2 |
| OC(O)C/C=C/Cl | 173 ± 2 | -14 ± 2 |
| OC(O)C/C=C\Cl | 175 ± 2 | -16 ± 2 |
| C=CCOC(O)Cl | 195 ± 2 | 34 ± 2 |
| O[C@H]1C[C@@H](CCl)O1 | 237 ± 2 | 13 ± 2 |
| OCOC/C=C/Cl | 241 ± 2 | 46 ± 2 |


From CB1C[C@H]2C[C@@H]1N2

| product | barrier (kJ/mol) | reaction energy (kJ/mol) |
|---|---|---|
| C[B-]12CC=[NH+]C1C2 | 167 ± 2 | 13 ± 2 |
| CBCC1CC=N1 | 211 ± 2 | 43 ± 2 |
| C[B-]1=C[C@H]2C[C@@H]1[NH2+]2 | 211 ± 2 | 123 ± 2 |


From COC/C=C/CCl.[SiH4]

| product | barrier (kJ/mol) | reaction energy (kJ/mol) |
|---|---|---|
| COCC([SiH3])CCCl | 221 ± 2 | -124 ± 2 |
| C/C=C/CCl.CO[SiH3] | 261 ± 3 | -162 ± 2 |
| C.[SiH3]OC/C=C/CCl | 285 ± 2 | -175 ± 2 |


From CC1(C)C(O)=C(N)OC1Cl

| product | barrier (kJ/mol) | reaction energy (kJ/mol) |
|---|---|---|
| CC1(C)[C@@H](Cl)OC(=[NH2+])[C@H]1[O-] | 234 ± 3 | 78 ± 3 |
| CC(C)(C(O)=C=N)C(O)Cl | 290 ± 3 | 83 ± 3 |
| CC(C)C(Cl)OC(N)=C=O | 386 ± 3 | 87 ± 3 |


From CC1=C(O)CP1CCl

| product | barrier (kJ/mol) | reaction energy (kJ/mol) |
|---|---|---|
| C=C(O)/C(C)=P/CCl | 127 ± 2 | 41 ± 2 |
| C=C(O)/C(C)=P\CCl | 145 ± 2 | 44 ± 2 |
| CC1=C(O)CP(Cl)C1 | 195 ± 2 | -137 ± 2 |
| CC1=C(O)CCP1Cl | 225 ± 2 | -149 ± 2 |
| CC1C(=O)CP1CCl | 287 ± 2 | -35 ± 2 |
| CC1=PCC1=O.CCl | 307 ± 3 | 52 ± 2 |
| CC(=C=O)P(C)CCl | 315 ± 3 | -19 ± 2 |